Computed activation energies (electronic energies, gas phase; closed-shell steps only; machine-learned potential)

From CC(=N)[C@H](C)[C@H](O)C(O)O

| product | barrier (kJ/mol) | kind |
|---|---|---|
| CC(=N)[C@H](C)[C@H](O)C=O.O | 181 ± 3 | loss of water |
| C/C(N)=C(\C)C(O)C(O)O | 226 ± 3 |  |
| CC(=N)C(C)CO.O=CO | 386 ± 3 | loss of formic acid |
| CCC(C)=N.O=CC(O)O | 387 ± 3 |  |
| C.C[C@@H](C#N)[C@H](O)C(O)O | 430 ± 3 | loss of methane |

From CCOC1=C(F)CN=CS1

| product | barrier (kJ/mol) | kind |
|---|---|---|
| C#N.C=C(F)C(=S)OCC | 146 ± 3 | retro-[4+2] cycloaddition |
| CCO[C@]12C=NC[C@@]1(F)S2 | 249 ± 3 |  |
| CCO[C@]12S[C@H]1N=C[C@@H]2F | 273 ± 3 |  |
| C=C.OC1=C(F)CN=CS1 | 273 ± 3 | loss of ethylene |
| CCOC(=S)C1(F)C=NC1 | 284 ± 3 | [1,3] shift of a group |
| CCOC1=C(F)C=NCS1 | 388 ± 3 | [1,3] hydrogen shift |

From NC(Cl)CC[O-]

| product | barrier (kJ/mol) | kind |
|---|---|---|
| C=CN.C=O.[Cl-] | 16 ± 2 |  |
| N[C]CCO.[Cl-] | 79 ± 2 | loss of chloride |
| N/C=C/CO.[Cl-] | 148 ± 2 | loss of chloride |

From C[C@H]1CN(C)[C@H]1C

| product | barrier (kJ/mol) | kind |
|---|---|---|
| C/C=C\C.C=NC | 262 ± 9 | retro-[2+2] cycloaddition |
| C=NCC(C)CC | 263 ± 9 |  |
| C/C=N/C.C=CC | 263 ± 9 | retro-[2+2] cycloaddition |